Ring closure (ring of 4), calculated (gas phase, electronic energies; closed-shell steps only)

(reaction energy, barrier; kcal/mol)
C=NC(=C)C(=C)O>>C=NC1=C(O)CC1  3.6 ± 0.5  41.7 ± 0.5
S=CC(Cl)=C(Cl)Cl>>ClC1=CSC1(Cl)Cl  0.2 ± 0.5  28.9 ± 2.1
C/C(C=C=O)=C/Cl>>CC1=CC(=O)C1Cl  1.8 ± 0.5  37.8 ± 0.5
C/N=N\C=C(C)C>>CN1N=CC1(C)C  2.8 ± 0.5  49.0 ± 2.1
C=C1C(=O)CCOC1=O>>O=C1CCOC2=C1CO2  34.3 ± 0.4  52.6 ± 0.4
O=C=C(F)C1=N[C@@H]2C[C@@H]2O1>>O=C1C(F)=C2O[C@H]3C[C@H]3N12  17.7 ± 0.7  20.5 ± 0.7
C/C(CO)=N\N=C(/F)OCl>>C[C@@]1(CO)N=N[C@@]1(F)OCl  12.9 ± 0.7  58.6 ± 0.7
C=C/C(C)=C\S>>CC1=CCC1S  8.7 ± 0.4  52.8 ± 0.5
C=NC(=C)C(=C)O>>C=C(O)C1=NCC1  -2.2 ± 0.5  34.7 ± 0.5
C=C(OC)C(=O)C(O)O>>COC1=C(C(O)O)OC1  33.2 ± 0.4  64.4 ± 0.4